Computed reactions, easiest found (gas phase, no zero-point energy; reactants and products apart; closed-shell steps only)

Reactions of O/C(=C\C=C/Br)C(O)Cl
1. O=C(/C=C\CBr)C(O)Cl; barrier 130 ± 3 kJ/mol; energy change -29 ± 3 kJ/mol
2. Cl.O=C/C(O)=C/C=C\Br; barrier 132 ± 3 kJ/mol; energy change 13 ± 3 kJ/mol
3. O[C@@H](Cl)[C@@]1(O)C=C[C@H]1Br; barrier 261 ± 3 kJ/mol; energy change 42 ± 3 kJ/mol

* * *

Reactions of C=C=C(N)C(=O)CC
1. C=CC1(N)CCC1=O; barrier 194 ± 9 kJ/mol; energy change -4 ± 2 kJ/mol
2. C=C1C(=N)C1(O)CC; barrier 206 ± 2 kJ/mol; energy change 143 ± 2 kJ/mol
3. CC1=C(N)C(=O)C1C; barrier 264 ± 9 kJ/mol; energy change -54 ± 2 kJ/mol
4. C=C=C1NC1(O)CC; barrier 272 ± 2 kJ/mol; energy change 154 ± 2 kJ/mol
5. C=C=C(N)/C(O)=C\C; barrier 306 ± 2 kJ/mol; energy change 62 ± 2 kJ/mol

* * *

Reactions of CC(=S)/N=C\Br.COC(C)F
1. CO[C@@](C)(F)[C@@H](Br)/N=C(/C)S; barrier 192 ± 3 kJ/mol; energy change -72 ± 3 kJ/mol
2. COC(F)CS/C(C)=N\CBr; barrier 228 ± 3 kJ/mol; energy change -47 ± 3 kJ/mol

* * *

Reactions of C[C@@H]1C[C@H]1OC=S
1. CC1C=C1.O=CS; barrier 251 ± 2 kJ/mol; energy change 166 ± 2 kJ/mol
2. CC(C=O)CC=S; barrier 279 ± 2 kJ/mol; energy change -56 ± 2 kJ/mol
3. C/C=C/COC=S; barrier 319 ± 9 kJ/mol; energy change -34 ± 2 kJ/mol
4. C=S.CC1CC1=O; barrier 341 ± 2 kJ/mol; energy change 143 ± 2 kJ/mol
5. CC1=CC1.OC=S; barrier 350 ± 2 kJ/mol; energy change 156 ± 2 kJ/mol
6. CC1C=C1.OC=S; barrier 353 ± 2 kJ/mol; energy change 170 ± 2 kJ/mol

* * *

Reactions of C[C@@H]1CN(O)[C@H](C)C1=O
1. C/C=C(\O)C(C)CN=O; barrier 215 ± 3 kJ/mol; energy change 119 ± 3 kJ/mol
2. CC1=NCC(C)C1=O.O; barrier 225 ± 3 kJ/mol; energy change -121 ± 3 kJ/mol
3. C[C@@H]1C=[N+](O)[C@H](C)[C@H]1[O-]; barrier 304 ± 3 kJ/mol; energy change 234 ± 3 kJ/mol
4. C[C@@H]1CN2O[C@@]1(O)[C@H]2C; barrier 306 ± 3 kJ/mol; energy change 88 ± 3 kJ/mol
5. C[C@@H]1C=N[C@H](C)C1=O.O; barrier 317 ± 3 kJ/mol; energy change -102 ± 3 kJ/mol
6. CC1=C(O)C(C)N(O)C1; barrier 339 ± 3 kJ/mol; energy change 57 ± 3 kJ/mol

* * *

Reactions of NBC(N)C(N)=S
1. NB[NH2+]/C([S-])=C/N; barrier 147 ± 2 kJ/mol; energy change 85 ± 2 kJ/mol
2. N=C(S)C(N)BN; barrier 193 ± 2 kJ/mol; energy change 70 ± 2 kJ/mol
3. NB1[C@@H](N)[C@@]1(N)S; barrier 316 ± 2 kJ/mol; energy change 173 ± 2 kJ/mol
4. B=N.NCC(N)=S; barrier 362 ± 2 kJ/mol; energy change 156 ± 2 kJ/mol